Calculated reactions, lowest barriers found (electronic energies, gas phase; relative to the pair in contact; products in contact; machine-learned potential)

reaction, barrier, reaction energy (kcal/mol)
CF.[N-]=[N+]=[N-] -> CN=[N+]=[N-].[F-] | 27.3 ± 0.3 | 16.0 ± 0.3
CF.[N-]=[N+]=[N-] -> [NH-]/N=N\CF | 62.4 ± 0.4 | 14.0 ± 0.4
CF.[N-]=[N+]=[N-] -> [N-]=[N+]([NH-])CF | 65.0 ± 0.5 | 47.2 ± 0.4
C=C[O-].CC(=O)OC(=O)CCc1ccccc1 -> C=CO.CC(=O)O/C([O-])=C/Cc1ccccc1 | 9.3 ± 0.7 | 4.2 ± 0.7
FCC1CC1.[OH3+] -> F.O.[CH2+]C1CC1 | 1.6 ± 0.4 | -2.9 ± 0.4
CC(=O)OC(=O)CC#N.[C-]#N -> C#N.CC(=O)O/C([O-])=C/C#N | 5.8 ± 0.8 | -11.0 ± 0.8
CC(=O)OC(=O)CC#N.[C-]#N -> CC(=O)C#N.N#CCC(=O)[O-] | 10.1 ± 0.8 | -10.0 ± 0.8
CC(=O)OC(=O)CC#N.[C-]#N -> C#N.C=C([O-])OC(=O)CC#N | 16.6 ± 0.8 | 8.0 ± 0.8
COCCF.[Cl-] -> COCCCl.[F-] | 33.2 ± 0.4 | 22.8 ± 0.4
COCCF.[Cl-] -> CCl.[O-]CCF | 42.6 ± 0.4 | 38.4 ± 0.4
COCCF.[Cl-] -> C[O-].FCCCl | 49.1 ± 0.4 | 42.0 ± 0.4
COCCF.[Cl-] -> C=O.CCF.[Cl-] | 91.0 ± 2.0 | -1.8 ± 0.4
OCF.[C-]#N -> C=O.F.[C-]#N | 12.5 ± 0.3 | 1.1 ± 0.3
OCF.[C-]#N -> C#N.C=O.[F-] | 25.9 ± 0.4 | 24.0 ± 0.3
OCF.[C-]#N -> N#CCO.[F-] | 76.0 ± 0.4 | -8.8 ± 0.4
OCF.[C-]#N -> CF.N#C[O-] | 102.6 ± 0.4 | -8.3 ± 0.4
CC(=O)OC(=O)CCl.[CH2-]C#N -> CC#N.CC(=O)O/C([O-])=C/Cl | 3.9 ± 0.8 | -16.6 ± 0.8
CC(=O)OC(=O)CCl.[CH2-]C#N -> C=C([O-])OC(=O)CCl.CC#N | 11.4 ± 0.8 | -12.8 ± 0.8
CC(=O)OC(=O)CCl.[CH2-]C#N -> C#C/N=C(/C)O.O=C([O-])CCl | 43.2 ± 0.8 | 8.4 ± 0.8
C=[O+]C.CC(=O)OC(=O)CCCl -> CC#[O+].COCOC(=O)CCCl | 13.2 ± 0.8 | 4.2 ± 0.8
C=[O+]C.CC(=O)OC(=O)CCCl -> C=O.CO/C(CCCl)=[O+]\C(C)=O | 54.6 ± 0.9 | 6.1 ± 0.8
C=[O+]C.CC(=O)OC(=O)CCCl -> C/[O+]=C(/C)OC(=O)CCCl.C=O | 57.4 ± 0.8 | 8.5 ± 0.8